Calculated reactions, lowest barriers found (electronic energies, gas phase; products apart)

NC[C@H]1CC[C@@H](Cl)C1
- Cl.NCC1C=CCC1: energy change 18.6 ± 0.6 kcal/mol; activation energy 52.1 ± 0.6 kcal/mol
- C=C1CCC(Cl)C1.N: energy change 13.1 ± 0.6 kcal/mol; activation energy 74.8 ± 0.6 kcal/mol
- CCC(Cl)C/C=C\N: energy change 9.2 ± 0.6 kcal/mol; activation energy 91.8 ± 2.1 kcal/mol
- N[C@H]1CCC[C@@H](Cl)C1: energy change -7.5 ± 0.6 kcal/mol; activation energy 111.8 ± 0.6 kcal/mol